Computed activation energies (electronic energies, gas phase; from a machine-learned potential)

C/N=C(\O)CCS
→ CNC1(O)CCS1: barrier 1.25 ± 0.02 eV
→ C=C(O)NC.C=S: barrier 1.65 ± 0.02 eV
→ CN/C(O)=C/CS: barrier 2.88 ± 0.02 eV  ([1,3] hydrogen shift)
→ CN=C=CCS.O: barrier 3.05 ± 0.02 eV  (loss of water)
→ CN1SCCC1O: barrier 3.44 ± 0.02 eV

---

CCO/C(F)=C(\C)C(O)=S
→ CCO/C(F)=C(\C)C(=O)S: barrier 1.21 ± 0.03 eV  ([1,3] hydrogen shift)
→ C=C.CC(C(=O)F)C(O)=S: barrier 1.70 ± 0.03 eV  (loss of ethylene)
→ CCC(C)(C(=O)F)C(O)=S: barrier 2.29 ± 0.09 eV  ([1,3] shift of a group)
→ CC(=C=O)C(O)=S.CCF: barrier 2.80 ± 0.03 eV